Easiest reactions found, calculated (electronic energies, gas phase; reactants and products apart; closed-shell steps only; ±0.7 kcal/mol)

reactant: N=C(O)O.ON=C=C=C=S
product: NC(=O)O.ON=C=C=C=S
barrier: -1 kcal/mol
reaction energy: -19 kcal/mol

reactant: C=COC(C)Br.N/C=C/Cl
product: C[C@H](Br)O[C@H](C)[C@@H](Cl)C=N
barrier: 29 kcal/mol
reaction energy: -30 kcal/mol

reactant: C=COC(C)Br.N/C=C/Cl
product: C[C@@H](Br)OCC[C@H](Cl)C=N
barrier: 31 kcal/mol
reaction energy: -28 kcal/mol

reactant: C=COC(C)Br.N/C=C/Cl
product: C[C@@H](Br)O[C@@H](C)N/C=C/Cl
barrier: 55 kcal/mol
reaction energy: -25 kcal/mol

reactant: C=COC(C)Br.N/C=C/Cl
product: C[C@H](Br)O[C@@H](C)N/C=C/Cl
barrier: 56 kcal/mol
reaction energy: -24 kcal/mol

reactant: C=COC(C)Br.N/C=C/Cl
product: C[C@H](Br)O[C@H](C)/C(Cl)=C\N
barrier: 73 kcal/mol
reaction energy: -31 kcal/mol

reactant: CC(=C=CN=C=O)C(C)F
product: C=C(/C=C\N=C=O)C(C)F
barrier: 68 kcal/mol
reaction energy: -13 kcal/mol

reactant: CC(=C=CN=C=O)C(C)F
product: CC1=C(/C=N\C=O)C1(C)F
barrier: 70 kcal/mol
reaction energy: 24 kcal/mol